Calculated relative energies of isomers, kcal/mol (gas phase, no zero-point energy; best shapes found; machine-learned potential)

S/C=C/c1ccco1 < S=CCc1ccco1 < C=C1C=CC(C=S)O1 < O/C=C\C=C=CC=S < [S-]C/C=C1\C=CC=[O+]1 < S=C1CC12C=CCO2 < [S-][C@@H]1CC2=[O+][C@H]1C=C2
0.0, 3.7 ± 0.6, 16.7 ± 0.6, 34.4 ± 0.6, 40.7 ± 2.1, 42.9 ± 0.6, 76.0 ± 2.1